Computed reactions, easiest found (electronic energies, gas phase; reactants and products apart)

Start: C/C=C/c1ccc(N)cc1.C=[O+][O-]
→ C[C@H]1COO[C@@H]1c1ccc(N)cc1: Ea = -2.4 ± 0.9 kcal/mol, ΔE -63.5 ± 0.9 kcal/mol


Start: C=CC.C=[O+][O-]
→ CC1CCOO1: Ea = -1.6 ± 0.3 kcal/mol, ΔE -67.4 ± 0.3 kcal/mol
→ CC1COOC1: Ea = 0.7 ± 0.3 kcal/mol, ΔE -64.6 ± 0.3 kcal/mol
→ C=O.CC1CO1: Ea = 11.8 ± 0.4 kcal/mol, ΔE -79.4 ± 0.3 kcal/mol